Addition, calculated barrier and reaction energy (gas phase, no zero-point energy; relative to separate molecules; closed-shell steps only)

(barrier, reaction energy; kcal/mol)
CC(C)=C(S)Cl.N=C1C=CC1Br>>CC(C)(C(=S)Cl)[C@@H]1CC(=N)[C@H]1Br  19.9 ± 0.8  -31.3 ± 0.8
C/N=C\CC=O.CN=C=CN=O>>CN=C=C=NOC(O)C/C=N\C  19.7 ± 0.8  -6.2 ± 0.8
N#Cc1ccc(CBr)cc1.NN>>N=C(NN)c1ccc(CBr)cc1  54.4 ± 0.8  -17.1 ± 0.8
NC#CN=C=O.O=CC(=O)S>>NC=C=NC(=O)SC(=O)C=O  29.9 ± 0.8  -14.0 ± 0.8
CC(=O)CBr.O>>CC(O)(O)CBr  36.0 ± 0.4  -10.8 ± 0.4
C=CCC(C)Cl.O=c1cc(O)so1>>C[C@H](C[C@@H](C)Cl)[C@@H]1C(=O)OSC1=O  21.8 ± 0.9  -35.8 ± 0.9
O=C(O)CCBr.c1ccoc1>>O=C(CCBr)OC1CC=CO1  37.5 ± 0.8  -1.8 ± 0.8
C=CCCBr.C=P>>PCC/C=C\CBr  21.4 ± 0.5  -25.1 ± 0.5
C=C/C=C/OC.SCBr>>CO/C=C/CCSCBr  52.7 ± 0.6  -18.1 ± 0.6
C=C/C=C/OC.N#CCCBr>>C/C=C\[C@@H](OC)[C@H](Br)CC#N  52.0 ± 0.8  -19.6 ± 0.8
C=CCCBr.O=CO>>OCOC/C=C/CBr  56.7 ± 0.6  10.3 ± 0.6
C=CCC1CO1.C[C@@H]1N[Si@H]1C>>C[C@@H]1N(CCC[C@@H]2CO2)[Si@H]1C  52.5 ± 0.8  -19.0 ± 0.8
COCBr.O=CO>>OC(O)COCBr  82.4 ± 0.5  -2.8 ± 0.5
B.BrCOc1ccccc1>>BC1C=CCC=C1OCBr  36.8 ± 0.8  -1.6 ± 0.7
BO.CS(=O)(=O)CBr>>C[SH](=O)(CBr)OBO  31.9 ± 0.6  7.2 ± 0.6